Calculated reactions (electronic energies, gas phase; machine-learned potential, ±0.8 kcal/mol)

reaction, barrier (kcal/mol)
C=NN(SC)/C(N)=N/C(C)=O>>C=NN(SC)C(=N)/N=C(/C)O,15.7
C=NN(SC)/C(N)=N/C(C)=O>>C=NN(SC)/C(N)=[NH+]/C(=C)[O-],65.7
C=NN(SC)/C(N)=N/C(C)=O>>C=NN/C(N)=N/C(C)=O.C=S,70.0
C=NN(SC)/C(N)=N/C(C)=O>>C=NN(SC)/C(N)=N/C(=C)O,77.9
C=NN(SC)/C(N)=N/C(C)=O>>C#N.CS/N=C(\N)NC(C)=O,78.7